Lowest calculated barriers found (gas phase, no zero-point energy; reactants and products apart; from a machine-learned potential, ±0.03 eV)

Reactions of B1[C@@H]2O[C@H]12.CCPNC
1. CCP[NH+](C)C1[BH-]=CO1; barrier 0.36 eV   ΔE = -0.27 eV

Reactions of CC[C@@]1(C)CC=N[C@@H]1OC
1. C=O.CCC1(C)C=NCC1; barrier 2.21 eV   ΔE = 0.62 eV  (loss of formaldehyde)